Easiest reactions found, calculated (gas phase, no zero-point energy; products apart; machine-learned potential)

Reactant: C=N[C@H](C)[C@](C)(Br)N=S
Product: C/C=N/CS/N=C(\C)Br
Barrier: 26.5 ± 2.1 kcal/mol
Reaction energy: -23.6 ± 2.1 kcal/mol

Reactant: C=N[C@H](C)[C@](C)(Br)N=S
Product: C/C(Br)=N\S.C=CN=C
Barrier: 32.8 ± 2.1 kcal/mol
Reaction energy: 5.7 ± 2.1 kcal/mol

Reactant: C=N[C@H](C)[C@](C)(Br)N=S
Product: C[C@H]1N=CN(S)[C@@]1(C)Br
Barrier: 53.8 ± 2.1 kcal/mol
Reaction energy: -41.9 ± 2.1 kcal/mol

---

Reactant: N=CCC(=O)CO
Product: NC1CC(=O)CO1
Barrier: 48.0 ± 0.5 kcal/mol
Reaction energy: -9.2 ± 0.5 kcal/mol

Reactant: N=CCC(=O)CO
Product: N=CCC1(O)CO1
Barrier: 59.3 ± 0.5 kcal/mol
Reaction energy: 18.1 ± 0.5 kcal/mol

Reactant: N=CCC(=O)CO
Product: N=CC/C(O)=C\O
Barrier: 72.2 ± 0.5 kcal/mol
Reaction energy: 10.2 ± 0.5 kcal/mol

Reactant: N=CCC(=O)CO
Product: N[C@H]1CC(=O)[C@H]1O
Barrier: 73.2 ± 2.1 kcal/mol
Reaction energy: 6.1 ± 0.5 kcal/mol

Reactant: N=CCC(=O)CO
Product: C=O.CC=N.[C-]#[O+]
Barrier: 73.5 ± 0.5 kcal/mol
Reaction energy: 24.3 ± 0.5 kcal/mol

Reactant: N=CCC(=O)CO
Product: C#N.CC(=O)CO
Barrier: 93.4 ± 0.6 kcal/mol
Reaction energy: 6.8 ± 0.5 kcal/mol

---

Reactant: CC(C)P(=[NH2+])=C([O-])F
Product: CC(C)P(N)F.[C-]#[O+]
Barrier: 38.4 ± 0.6 kcal/mol
Reaction energy: -13.0 ± 0.6 kcal/mol

Reactant: CC(C)P(=[NH2+])=C([O-])F
Product: CC(C)P=N.F.[C-]#[O+]
Barrier: 45.0 ± 0.6 kcal/mol
Reaction energy: 35.8 ± 0.6 kcal/mol

Reactant: CC(C)P(=[NH2+])=C([O-])F
Product: CC(C)C([O-])=P(=[NH2+])F
Barrier: 66.4 ± 0.6 kcal/mol
Reaction energy: -13.3 ± 0.6 kcal/mol

Reactant: CC(C)P(=[NH2+])=C([O-])F
Product: CC1CC([O-])=P1=[NH2+].F
Barrier: 71.2 ± 0.6 kcal/mol
Reaction energy: 23.4 ± 0.6 kcal/mol

---

Reactant: CO[C@](O)(F)[C@H]1CC=C1C
Product: COC(=O)C1CC=C1C.F
Barrier: 27.8 ± 0.7 kcal/mol
Reaction energy: -1.9 ± 0.7 kcal/mol

Reactant: CO[C@](O)(F)[C@H]1CC=C1C
Product: C=C/C(C)=C/C(O)(F)OC
Barrier: 39.5 ± 0.7 kcal/mol
Reaction energy: -5.6 ± 0.7 kcal/mol

Reactant: CO[C@](O)(F)[C@H]1CC=C1C
Product: CC1=CCC1C(=O)F.CO
Barrier: 44.4 ± 0.7 kcal/mol
Reaction energy: 7.9 ± 0.7 kcal/mol

Reactant: CO[C@](O)(F)[C@H]1CC=C1C
Product: CC1=CC/C1=C(/O)F.CO
Barrier: 79.1 ± 0.7 kcal/mol
Reaction energy: 32.5 ± 0.7 kcal/mol